Computed reactions and their energies (electronic energies, gas phase; relative to separate molecules; products apart, ions in contact; from a machine-learned potential, ±3 kJ/mol)

{
 "reactant": "NCN(NCO)[Si@@H](O)[C@H](N)S",
 "reactions_kj_mol": [
  {
   "product": "NCN(NCO)[Si@@H](O)[C@H]([NH3+])[S-]",
   "reaction_energy": 42,
   "type": "[1,3] hydrogen shift"
  },
  {
   "product": "C=NN(CN)[Si@@H](O)[C@H](N)S.O",
   "reaction_energy": 35,
   "type": "loss of water"
  }
 ]
}
{
 "reactant": "CNN(C)C#CNF",
 "reactions_kj_mol": [
  {
   "product": "C=N.CN=C=CNF",
   "reaction_energy": -77
  },
  {
   "product": "C/N=C\\C#[NH+].C=N.[F-]",
   "reaction_energy": -69
  }
 ]
}
{
 "reactant": "CNC1=CCN1.F/C=C1/NO1",
 "reactions_kj_mol": [
  {
   "product": "CNC1=[NH+]CC1N/C([O-])=C/F",
   "reaction_energy": -268
  },
  {
   "product": "C/N=C1/NC[C@@H]1[C@H](F)[C@@H]1NO1",
   "reaction_energy": -232,
   "type": "addition"
  }
 ]
}